Partners for C=NCCO: lowest computed barriers found (gas phase, no zero-point energy; relative to separate molecules; ±0.6 kcal/mol)

| partner | products | barrier (kcal/mol) | reaction energy (kcal/mol) |
|---|---|---|---|
| hydroxylamine | NOCNCCO | 31.3 | -16.3 |
| cyclopentadiene | OCCN1C[C@H]2C=C[C@@H]1C2 | 21.8 | -15.3 |
| 1-methoxybutadiene | COC1C=CCCN1CCO | 21.9 | -32.4 |
| methyl vinyl ether | COCCC/N=C/CO | 35.2 | -26.0 |
| methanethiol | CSCNCCO | 30.3 | -17.1 |
| hydrogen sulfide | OCCNCS | 24.8 | -16.5 |